Computed reactions, easiest found (electronic energies, gas phase; relative to the pair in contact; products in contact; closed-shell steps only; from a machine-learned potential, ±3 kJ/mol)

# N#C/[C-]=C\Cl.O
* C#CC(=N)O.[Cl-], ΔE = -17 kJ/mol   barrier 272 kJ/mol

---

# CS(=O)(=O)CO[N+](=O)[O-].[OH-]
* CS(=O)([O-])=CO[N+](=O)[O-].O, ΔE = -55 kJ/mol   barrier 10 kJ/mol

---

# C=C[O-].O=CCO[N+](=O)[O-]
* C=CO.O=[N+]([O-])O/C=C/[O-], ΔE = -3 kJ/mol   barrier 25 kJ/mol
* C=CO.O=[N+]([O-])O/C=C\[O-], ΔE = -15 kJ/mol   barrier 27 kJ/mol
* O=CCON=O.O=CC[O-], ΔE = -95 kJ/mol   barrier 77 kJ/mol